Addition, calculated (gas phase, no zero-point energy; relative to separate molecules; closed-shell steps only; ±0.8 kcal/mol)

reaction energy in kcal/mol
- Cl.N=C=NCCN → NCC/N=C(/N)Cl: -19
- N#CCN=C=N.O=CO → N#CCNC(=N)OC=O: -17
- CCN=C=N.NN → CC/N=C(/[NH-])[NH2+]N: 14
- C=CC(=C)OC.O=C1C=C(S)C(=O)N1 → C=C[C@@](C)(OC)[C@@H]1C(=O)NC(=O)C1=S: -13
- N=C=NCCCl.S → N/C(S)=N/CCCl: -21
- CS.O=C1C=C(C(=O)O)C(=O)N1 → CS[C@@H]1C(=O)NC(=O)[C@H]1C(=O)O: -23
- CN=C=N.N → CN=C(N)N: -23
- C#N.O=C1C=C(C(F)(F)F)C(=O)N1 → N=COC1=NC(=O)C(C(F)(F)F)=C1: 16
- C#N.C=CCC1=CC(=O)NC1=O → C=CCC1=CC(OC=N)=NC1=O: 16
- CC(=O)C1=CC(=O)NC1=O.S → CC(O)(S)C1=CC(=O)NC1=O: -11
- C=CC(=C)C.N=C=NCC1CO1 → C=C[C@@H](C)CC(=N)/N=C/[C@@H]1CO1: -19
- C=[N+]=[N-].N=C=NCS → C=NNSCN=C=N: -9
- N=C=NCOC(F)(F)F.c1ccoc1 → N#CN(COC(F)(F)F)C1CC=CO1: -10
- C=CSCS.O=C1CN=CN1 → SCSCCOC1=NC=NC1: -4
- N=C=NCF.O=CO → OC(O)N=C=NCF: 2
- N.O=C(O)CC1=CC(=O)NC1=O → NC1(CC(=O)O)CC(=O)NC1=O: -17
- NO.O=C1C=C(F)C(=O)N1 → NOC1(F)CC(=O)NC1=O: -25
- N=C=NCC(F)F.c1c[nH]cn1 → N=C(NCC(F)F)n1ccnc1: -23
- N#CCCN=C=N.c1cc[nH]c1 → N=C=NCCC(=N)C1C=CN=C1: 12
- BO.N#CCCN=C=N → BOC(=N)CCN=C=N: -1
- C=CC=C.CN=C=N → C/C=C/CN(C)C#N: -22
- C=CC1=CC(=O)NC1=O.F → C=C[C@@H]1C(=O)NC(=O)[C@H]1F: -2
- NO.O=CC1=CC(=O)NC1=O → O=CC1=C(O)NC(=O)C1NO: -13
- C#N.C[Si](C)(C)C1=CC(=O)NC1=O → C[Si](C)(C)C1=C=C(OC=N)NC1=O: 64
- C#CC1=CC(=O)NC1=O.NO → C#CC1=C(O)NC(=O)C1NO: -3